[1,3] hydrogen shift, calculated reaction energy (gas phase, electronic energies; closed-shell steps only; ±0.6 kcal/mol)

reaction energy in kcal/mol
C=C(C)CC(CC)C(=O)[O-]>>C=C(C)C/C(CC)=C(\[O-])O  23.4
CN(C)CC(C(N)=O)C(=O)[O-]>>CN(C)C/C(C(=O)O)=C(/N)[O-]  6.3
C/N=C(/OCO)C(C)=O>>C=C(O)/C(=N\C)OCO  12.8
C[SiH](C)C(=O)CN>>C[Si](C)=C(O)CN  28.0
C=CC(CC)C(=O)NC>>C=C/C(CC)=C(/O)NC  21.6
C=C(C)[C@H](C)[C@@H](C=N)SC>>C=C(C)C(C)/C(=C\N)SC  0.3
O=C([O-])CCCc1ccccc1>>[O-]/C(O)=C\CCc1ccccc1  23.7
CC(OC(F)(F)F)C(=O)[O-]>>C/C(OC(F)(F)F)=C(/[O-])O  25.6
CCCC(=S)O/C(F)=C/S>>CC/C=C(\S)O/C(F)=C/S  12.4
C#CC(C=N)C(C)=S>>C#CC(C=N)C(=C)S  5.2